Loss of hydrogen fluoride, calculated barrier (electronic energies, gas phase; closed-shell steps only; ±3 kJ/mol)

barrier in kJ/mol
O=C(F)SC1(F)C=C1O | F.O=C(F)SC1=CC1=O | 149
CCC(N)(F)CC(C)C | C/C=C(/N)CC(C)C.F | 180
CC1(F)OC(=O)OCC1=O | C=C1OC(=O)OCC1=O.F | 253
CC(=S)[C@H]1C[C@@H](F)CO1 | CC(=S)C1CC=CO1.F | 279
CN[Si](C)(F)ON | CN[Si]1(C)NO1.F | 280
CC[C@H](F)[C@](F)(Br)[C@H](C)Cl | CCC(F)/C(Br)=C(/C)Cl.F | 290